Reactions found by calculation (electronic energies, gas phase; relative to separate molecules; products in contact; closed-shell steps only; machine-learned potential)

reactant: CN(C)[CH:4]=[CH2:3].O=[C:2]=N[CH2:1]Cl
product: CN(C)[CH:4]([C:2](=O)/N=[CH:1]\Cl)[CH3:3]
bonds: broken C1–H5; formed C2–C4, H5–C3
barrier: 159 ± 3 kJ/mol
reaction energy: -46 ± 3 kJ/mol

reactant: CN(C)[CH:3]=[CH2:2].O=C=N[CH2:1]Cl
product: CN(C)[C@H:3]([C@@H:1](Cl)N=C=O)[CH3:2]
bonds: broken C1–H4; formed C1–C3, H4–C2
barrier: 210 ± 3 kJ/mol
reaction energy: -99 ± 3 kJ/mol

reactant: CN(C)[CH:4]=[CH2:3].O=C=N[CH2:1][Cl:2]
product: CN(C)[CH:4]([Cl:2])[CH2:3][CH2:1]N=C=O
bonds: broken C1–Cl2; formed C1–C3, Cl2–C4
barrier: 227 ± 3 kJ/mol
reaction energy: -123 ± 3 kJ/mol

reactant: C=[CH:3]N(C)C.O=[C:2]=[N:1]CCl
product: C=[C:3](N(C)C)[C:2](=O)[NH:1]CCl
bonds: broken C3–H4; formed N1–H4, C2–C3
barrier: 252 ± 3 kJ/mol
reaction energy: -96 ± 3 kJ/mol

reactant: C=[CH:3]N(C)C.ClCN=[C:1]=[O:2]
product: C=[C:3](N(C)C)/[C:1](=N\CCl)[OH:2]
bonds: broken C3–H4; formed C1–C3, O2–H4
barrier: 280 ± 3 kJ/mol
reaction energy: -24 ± 3 kJ/mol

reactant: CN(C)[CH:5]=[CH2:4].O=[C:3]=[N:2][CH2:1]Cl
product: CN(C)[C@@H:5]1[C@@H:1](Cl)[NH:2][C:3](=O)[CH2:4]1
bonds: broken C1–H6; formed C1–C5, N2–H6, C3–C4
barrier: 295 ± 3 kJ/mol
reaction energy: -156 ± 3 kJ/mol

reactant: CN(C)[CH:3]=[CH2:2].O=C=NCC[OH:1]
product: CN(C)[CH2:3][CH2:2][O:1]CCN=C=O
bonds: broken O1–H4; formed O1–C2, H4–C3
barrier: 259 ± 3 kJ/mol
reaction energy: -44 ± 3 kJ/mol

reactant: CN(C)C=[CH2:3].O=C=[N:2][CH2:1]CO
product: C[N+](C)=C[CH2:3][CH2:1]CO.[O-]C#[N:2]
bonds: broken C1–N2; formed C1–C3
barrier: 277 ± 3 kJ/mol
reaction energy: -38 ± 3 kJ/mol

reactant: C=[CH:3]N(C)C.OCCN=[C:1]=[O:2]
product: C=[C:3](N(C)C)/[C:1](=N\CCO)[OH:2]
bonds: broken C3–H4; formed C1–C3, O2–H4
barrier: 284 ± 3 kJ/mol
reaction energy: -24 ± 3 kJ/mol

reactant: CN(C)[CH:4]=[CH2:3].N#CC[CH2:1]N=[C:2]=O
product: CN(C)[CH:4]([C:2](=O)/N=[CH:1]\CC#N)[CH3:3]
bonds: broken C1–H5; formed C2–C4, H5–C3
barrier: 171 ± 4 kJ/mol
reaction energy: -33 ± 4 kJ/mol

reactant: CN(C)[CH:3]=[CH2:2].O=C=N[CH2:1]OC(F)(F)F
product: CN(C)[C@@H:3]([C@@H:1](N=C=O)OC(F)(F)F)[CH3:2]
bonds: broken C1–H4; formed C1–C3, H4–C2
barrier: 199 ± 4 kJ/mol
reaction energy: -100 ± 4 kJ/mol

reactant: CN(C)[CH:4]=[CH2:3].N[CH2:1]N=[C:2]=O
product: CN(C)[CH:4]([C:2](=O)/N=[CH:1]\N)[CH3:3]
bonds: broken C1–H5; formed C2–C4, H5–C3
barrier: 171 ± 3 kJ/mol
reaction energy: -95 ± 3 kJ/mol

reactant: CN(C)[CH:4]=[CH2:3].O=[C:1]=NC[NH2:2]
product: CN(C)[CH:4]1[C:1]([O-])=NC[NH2+:2][CH2:3]1
bonds: formed C1–C4, N2–C3
barrier: 204 ± 3 kJ/mol
reaction energy: 61 ± 3 kJ/mol

reactant: C#C[CH2:1]N=[C:2]=O.CN(C)[CH:4]=[CH2:3]
product: C#C/[CH:1]=N\[C:2](=O)[CH2:3][CH2:4]N(C)C
bonds: broken C1–H5; formed C2–C3, H5–C4
barrier: 124 ± 3 kJ/mol
reaction energy: -42 ± 3 kJ/mol

reactant: C#C[CH2:1]N=[C:2]=O.CN(C)[CH:4]=[CH2:3]
product: C#C/[CH:1]=N\[C:2](=O)[CH:4](N(C)C)[CH3:3]
bonds: broken C1–H5; formed C2–C4, H5–C3
barrier: 148 ± 3 kJ/mol
reaction energy: -39 ± 3 kJ/mol

reactant: C#[C:3][CH2:1]N=[C:2]=O.CN(C)[CH:5]=[CH2:4]
product: C#[C:3][CH:5](N(C)C)[CH2:4][C:2](=O)N=[CH2:1]
bonds: broken C1–C3; formed C2–C4, C3–C5
barrier: 169 ± 3 kJ/mol
reaction energy: -33 ± 3 kJ/mol

reactant: CN(C)[CH:3]=[CH2:2].O=C=NCC#[CH:1]
product: CN(C)[CH:3]([C:1]#CCN=C=O)[CH3:2]
bonds: broken C1–H4; formed C1–C3, H4–C2
barrier: 170 ± 3 kJ/mol
reaction energy: -100 ± 3 kJ/mol

reactant: CN(C)[CH:5]=[CH2:4].O=C=[N:2][CH2:1]C#[CH:3]
product: CN(C)[CH:5]([CH:3]=C=[CH2:1])[CH2:4][N:2]=C=O
bonds: broken C1–N2; formed N2–C4, C3–C5
barrier: 298 ± 9 kJ/mol
reaction energy: -107 ± 3 kJ/mol